Calculated reactions, lowest barriers found (gas phase, no zero-point energy; reactants and products apart)

**CC#C[C@](N)(C=N)[C@@H](C)CF**

| product | barrier (kcal/mol) | reaction energy (kcal/mol) |
|---|---|---|
| C=C=C1[C@@H](N)[C@]1(N)[C@@H](C)CF | 55.0 ± 0.8 | 20.6 ± 0.8 |
| C=C=[C-][C@]([NH3+])(C=N)[C@@H](C)CF | 56.0 ± 0.8 | 48.4 ± 0.8 |
| C=CCF.CC=C=C(N)C=N | 58.1 ± 0.8 | 21.3 ± 0.8 |
| C/C=C\F.CC=C=C(N)C=N | 59.0 ± 0.8 | 18.2 ± 0.8 |
| C[C@H]1N=C[C@@]2([C@@H](C)CF)[NH2+][C-]12 | 73.9 ± 0.9 | 32.2 ± 0.8 |
| C#CC.CC(CF)C(=N)C=N | 77.4 ± 0.8 | 19.0 ± 0.8 |
| C#N.CC#C[C@@H](N)[C@@H](C)CF | 97.4 ± 2.1 | 9.9 ± 0.8 |

* * *

**CO[C@H]1N[C@@](F)(CN)S1**

| product | barrier (kcal/mol) | reaction energy (kcal/mol) |
|---|---|---|
| CO/C=[NH+]/C(F)([S-])CN | 19.5 ± 0.6 | 13.0 ± 0.6 |
| COC=S.N=C(F)CN | 36.8 ± 0.7 | 4.4 ± 0.6 |
| CO/C=[NH+]\C(F)([S-])CN | 37.0 ± 0.6 | 20.1 ± 0.6 |
| COC1N=C(CN)S1.F | 41.7 ± 0.6 | 13.1 ± 0.6 |
| CO.NCC1(F)N=CS1 | 59.5 ± 0.6 | 19.6 ± 0.7 |

* * *

**C=C(CF)CCl.C=C(O)CCC**

| product | barrier (kcal/mol) | reaction energy (kcal/mol) |
|---|---|---|
| CCCC(=O)CCC(CF)CCl | 29.4 ± 0.8 | -33.9 ± 0.8 |
| CCCC(C)(O)C/C(=C/Cl)CF | 40.2 ± 0.9 | -22.4 ± 0.8 |
| C=C(CCl)[C@H](F)C[C@H](O)CCC | 89.2 ± 0.9 | -20.5 ± 0.8 |